Computed barriers for different R in [R]CN=C=O with 1,3-butadiene ([4+2] cycloaddition) (gas phase, no zero-point energy; relative to separate molecules; lowest routes found; ±3 kJ/mol)

R = methoxymethyl: C=CC=C.COCCN=C=O → COCCN1CC=CCC1=O

barrier, kJ/mol
C=CC=C.CCCN=C=O → CCCN1CC=CCC1=O: 166
C=CC=C.O=C=NCCF → O=C1CC=CCN1CCF: 167
C=CC=C.O=C=NCC1CC1 → O=C1CC=CCN1CC1CC1: 167
C=CC=C.COCCN=C=O → COCCN1CC=CCC1=O: 167
C#CCCN=C=O.C=CC=C → C#CCCN1CC=CCC1=O: 168
C=CC=C.O=C=NCCO → O=C1CC=CCN1CCO: 171